Calculated reaction path (electronic energies, gas phase; machine-learned potential, ±1.8 kJ/mol)

C=NCC1NS1 → C=NC/C=[NH+]\[S-] (ring opening)

12
reactant, positions in Å
C -1.620 -0.416 1.242
N -0.801 -1.009 0.478
C 0.536 -0.443 0.400
C 0.766 0.027 -1.008
N 0.299 1.365 -1.280
S 2.088 1.191 -1.298
H -2.633 -0.793 1.318
H -1.352 0.464 1.832
H 0.686 0.403 1.078
H 1.254 -1.229 0.639
H 0.622 -0.718 -1.782
H 0.019 1.426 -2.255

12
transition state, 127 kJ/mol above the reactant
C -1.523 -0.575 1.515
N -0.860 -1.008 0.525
C 0.424 -0.360 0.276
C 0.413 0.043 -1.164
N 0.523 1.293 -1.559
S 2.252 1.514 -1.063
H -2.480 -1.028 1.742
H -1.173 0.238 2.157
H 0.625 0.510 0.905
H 1.208 -1.098 0.436
H 0.104 -0.729 -1.866
H 0.350 1.466 -2.539

12
product, -11 kJ/mol relative to the reactant
C -1.447 -0.795 1.666
N -0.858 -1.063 0.577
C 0.251 -0.200 0.214
C 0.164 0.151 -1.222
N 1.031 0.959 -1.755
S 2.337 1.712 -1.004
H -2.270 -1.423 1.984
H -1.163 0.044 2.307
H 0.321 0.722 0.810
H 1.196 -0.730 0.376
H -0.609 -0.264 -1.850
H 0.910 1.155 -2.741

Bond lengths, start to saddle to product (Å; atoms in order): C4-S6 1.78, 2.36, 2.68